Ring opening, calculated (gas phase, no zero-point energy; closed-shell steps only; from a machine-learned potential)

(barrier, reaction energy; kcal/mol)
- OC1=CCC=C=C1 → C#C/C=C(/O)C=C: 24.2 ± 0.3, -14.6 ± 0.3
- O=C(F)C1=CCS1 → C=CC(=S)C(=O)F: 29.4 ± 0.5, 1.3 ± 0.5
- ClC1=CC2=C(CC2)O1 → C=c1cc(Cl)oc1=C: 31.8 ± 0.6, -21.2 ± 0.6
- CCC1(F)NC(F)=C1C → CC/C(F)=C(\C)C(=N)F: 31.9 ± 0.6, -16.7 ± 0.6
- CCC1=C(N=S)CC1 → C=C(CC)C(=C)N=S: 37.4 ± 2.1, 1.0 ± 2.1
- FC1(F)ONP1 → [O-][NH+]=[PH]=C(F)F: 50.8 ± 2.0, 40.7 ± 2.1